Easiest reactions found, calculated (gas phase, no zero-point energy; products apart; closed-shell steps only; machine-learned potential)

# CS/C=C(/C)C(C)O
* C.C/C(O)=C(\C)C=S, activation energy 66 ± 1 kcal/mol, ΔE = 1 ± 1 kcal/mol  (loss of methane)
* CS[C][C@@H](C)[C@@H](C)O, activation energy 66 ± 1 kcal/mol, ΔE = 43 ± 1 kcal/mol  ([1,2] hydrogen shift)
* C=C/C(C)=C\SC.O, activation energy 70 ± 1 kcal/mol, ΔE = 11 ± 1 kcal/mol  (loss of water)
* C/C=C(/C)C(O)SC, activation energy 71 ± 1 kcal/mol, ΔE = 1 ± 1 kcal/mol  ([1,3] shift of a group)
* CSC[C@@]1(C)O[C@H]1C, activation energy 72 ± 1 kcal/mol, ΔE = 9 ± 1 kcal/mol
* C/C=C/SC.CC=O, activation energy 77 ± 1 kcal/mol, ΔE = 15 ± 1 kcal/mol  (loss of acetaldehyde)
* C=[S+][CH-][C@@H](C)[C@@H](C)O, activation energy 85 ± 2 kcal/mol, ΔE = 35 ± 1 kcal/mol  ([1,4] hydrogen shift)

# O=C=C(Cl)CCS
* O=C1SCCC1Cl, activation energy 33 ± 1 kcal/mol, ΔE = -36 ± 1 kcal/mol
* OC1=C(Cl)CCS1, activation energy 43 ± 1 kcal/mol, ΔE = -19 ± 1 kcal/mol
* O=C/C(Cl)=C/CS, activation energy 65 ± 1 kcal/mol, ΔE = -9 ± 1 kcal/mol  ([1,3] hydrogen shift)

# CP(CO)[SiH2]O
* C=PC.O[SiH2]O, activation energy 31 ± 1 kcal/mol, ΔE = -11 ± 1 kcal/mol
* CP1CO[SiH2]1.O, activation energy 40 ± 1 kcal/mol, ΔE = 21 ± 1 kcal/mol  (loss of water)
* CP1CO[SiH]1O.[H][H], activation energy 47 ± 1 kcal/mol, ΔE = -3 ± 1 kcal/mol  (loss of hydrogen)

# C=C[C@@H](N)O[C@](C)(S)CO
* C=CC(N)O.CC(=S)CO, activation energy 35 ± 1 kcal/mol, ΔE = 11 ± 1 kcal/mol
* C=CC=N.CC(O)(S)CO, activation energy 45 ± 1 kcal/mol, ΔE = 9 ± 1 kcal/mol
* C.C=CC(N)OC(=S)CO, activation energy 73 ± 1 kcal/mol, ΔE = 2 ± 1 kcal/mol  (loss of methane)